Loss of hydrogen, calculated (gas phase, no zero-point energy; products apart; closed-shell steps only; machine-learned potential)

(reaction energy; kcal/mol)
- CNC(C=S)CC[SiH2]S → CN1[C@@H](C=S)CC[Si@@H]1S.[H][H]: -5.1 ± 0.6
- [BH3-][NH+]1CC1C#N → BN1CC1C#N.[H][H]: 7.7 ± 0.4
- NC1=C(O)C1 → NC1=CC1=O.[H][H]: 5.7 ± 0.4
- CNC(C)C(N)=S → C/[NH+]=C(/C)C(=N)[S-].[H][H]: 43.9 ± 0.5
- C/C=C(/C)NSCl → C=C/C(C)=N/SCl.[H][H]: 35.7 ± 0.5
- O[SiH]1CC1 → O=[Si]1CC1.[H][H]: 50.9 ± 0.3
- NC1=C(O)C1 → N=C1CC1=O.[H][H]: 24.6 ± 0.4
- CC1CC(N)=C1N → CC1CC(=N)C1=N.[H][H]: 27.2 ± 0.5
- CCC#CCN → CC=C=C=CN.[H][H]: 38.3 ± 0.4
- CC(C)(Br)CC(O)O → CC(C)(Br)CC(=O)O.[H][H]: 8.5 ± 0.6
- CC(N)NS → C/C(N)=N/S.[H][H]: 16.9 ± 0.4
- C/C=C(C)/C(C#N)=C\O → C/C=C(\C)C(=C=O)C#N.[H][H]: 32.5 ± 0.6